Calculated barriers (gas phase, no zero-point energy; relative to separate molecules; closed-shell steps only; ±2 kJ/mol)

From C=C(O)/N=C/C.N/C(O)=C1\NO1

| product | barrier (kJ/mol) | kind |
|---|---|---|
| C=C(O)/[NH+]=C/C.N/C(O)=C1\[N-]O1 | 99 | hydrogen transfer between molecules |

From CNC(C)(O)C(C)=O

| product | barrier (kJ/mol) | kind |
|---|---|---|
| CC(=O)C(C)=O.CN | 156 | loss of methylamine |
| CN[C@]1(C)O[C@]1(C)O | 223 |  |
| C/N=C(/C)C(C)=O.O | 243 | loss of water |
| C/C(O)=C(\C)O.C=N | 250 |  |
| C/N=C(\C)C(C)=O.O | 252 | loss of water |
| C=C(NC)C(C)=O.O | 273 | loss of water |
| C=C(O)C(C)(O)NC | 321 | [1,3] hydrogen shift |

From CC(C)=C1C=NCN1

| product | barrier (kJ/mol) | kind |
|---|---|---|
| CC(C)c1cnc[nH]1 | 301 | [1,5] hydrogen shift |
| CC(C)=C1C=[NH+]C[N-]1 | 371 | hydrogen shift |
| C=NC(C=N)=C(C)C | 402 |  |